Calculated reactions (electronic energies, gas phase; products apart; closed-shell steps only; ±3 kJ/mol)

C=C(C)[C:1](CCO)([CH3:2])[Cl:3] → C=C(C)[C:1](CCO)=[CH2:2].[ClH:3] (loss of hydrogen chloride): broken C1–Cl3, C2–H4; formed Cl3–H4; activation energy 186 kJ/mol   energy change 68 kJ/mol

C=C(C)[C:1](C)([Cl:2])[CH2:3]CO → C=C(C)/[C:1](C)=[CH:3]/CO.[ClH:2] (loss of hydrogen chloride): broken C1–Cl2, C3–H4; formed Cl2–H4; activation energy 202 kJ/mol   energy change 65 kJ/mol

CC(Cl)(CC[OH:3])[C:2](C)=[CH2:1] → CC1(Cl)CC[O:3][C:2]1(C)[CH3:1] (rearrangement): broken O3–H4; formed C1–H4, C2–O3; activation energy 216 kJ/mol   energy change -60 kJ/mol

CC(=[CH2:1])[C:2](C)(Cl)[CH2:3][CH2:4]O → CC([CH3:1])=[C:2](C)Cl.O[CH:4]=[CH2:3] (fragmentation): broken C2–C3, C4–H5; formed C1–H5; activation energy 250 kJ/mol   energy change 77 kJ/mol

CC(Cl)(CC[OH:3])[C:2](C)=[CH2:1] → C[C@@]1(Cl)CC[O:3][CH2:1][C@@H:2]1C (rearrangement): broken O3–H4; formed C1–O3, C2–H4; activation energy 277 kJ/mol   energy change -64 kJ/mol

C=C(C)C(C)(Cl)[CH2:1][CH2:2][OH:3] → C=C(C)C(C)(Cl)[CH3:1].[CH2:2]=[O:3] (loss of formaldehyde): broken C1–C2, O3–H4; formed C1–H4; activation energy 390 kJ/mol   energy change 71 kJ/mol

CN(C)O/C=C(/N)[O:3][CH2:2][CH3:1] → CN(C)O/C=C(/N)[OH:3].[CH2:1]=[CH2:2] (loss of ethylene): broken C1–H4, C2–O3; formed O3–H4; activation energy 278 kJ/mol   energy change 55 kJ/mol